Calculated reaction energies (electronic energies, gas phase; relative to separate molecules; products apart, ions in contact; ±3 kJ/mol)

**CO[C@]1(O)O[C@H]2ON(C)[C@H]21**
1. COC(=O)C(C=O)[NH+](C)[O-]; ΔE -60 kJ/mol
2. C/N=C/C(O)(OC)OC=O; ΔE -258 kJ/mol
3. CN1C=CO1.COC(=O)O; ΔE -13 kJ/mol  (retro-[2+2] cycloaddition)
4. CN1O[C@@H]2OC(=O)[C@@H]21.CO; ΔE 43 kJ/mol  (loss of methanol)

**CCC/C(O)=C/C(O)C(C)=S**
1. CCCC1=C[C@H](O)[C@@](C)(S)O1; ΔE -22 kJ/mol
2. CC=S.CCCC(=O)/C=C/O; ΔE 72 kJ/mol
3. CC=S.CCCC(=O)/C=C\O; ΔE 36 kJ/mol
4. C=C.C=C(O)CC(O)C(C)=S; ΔE 116 kJ/mol  (loss of ethylene)
5. CCCC(=O)CC(O)C(C)=S; ΔE -31 kJ/mol  ([1,3] hydrogen shift)

**C[C@H]1CCC2=N[C@@H]1C[C@]2(C)Br**
1. C=C1N=CCC1(C)Br.C=CC; ΔE -36 kJ/mol  (retro-[4+2] cycloaddition)
2. Br.CC1=C[C@H]2N=C1CC[C@@H]2C; ΔE 67 kJ/mol  (loss of hydrogen bromide)
3. Br.C=C1C[C@H]2N=C1CC[C@@H]2C; ΔE 87 kJ/mol  (loss of hydrogen bromide)
4. C[C@H]1CC=C2N[C@@H]1C[C@]2(C)Br; ΔE -63 kJ/mol  ([1,3] hydrogen shift)
5. C.C[C@]1(Br)C[C@@H]2C=CCC1=N2; ΔE 76 kJ/mol  (loss of methane)

**S=COC1CCCC=N1**
1. O=CSC1CCCC=N1; ΔE -34 kJ/mol  ([3,3] sigmatropic shift)
2. C1=NCCCC1.O=C=S; ΔE -77 kJ/mol
3. C1=CN=CCC1.OC=S; ΔE 67 kJ/mol
4. C=S.O=C1CCCC=N1; ΔE 66 kJ/mol
5. S=COC1CCC[C]N1; ΔE 144 kJ/mol  ([1,2] hydrogen shift)

**COCC#CC(=N)N**
1. C=C=CC(=N)N.C=O; ΔE 23 kJ/mol  (loss of formaldehyde)
2. C=C=C(OC)C(=N)N; ΔE -24 kJ/mol  ([1,3] shift of a group)
3. COC=C=C=C([NH-])[NH3+]; ΔE 228 kJ/mol  ([1,5] hydrogen shift)
4. COC=C=C=C(N)N; ΔE 53 kJ/mol  ([1,5] hydrogen shift)
5. C#CCOC.N=C=N; ΔE 102 kJ/mol

**C/N=C/N(C)O.CC(S)(Br)CS**
1. CC([S-])(Br)CS.CN/C=[N+](/C)O; ΔE -30 kJ/mol  (hydrogen transfer between molecules)